Calculated reaction path (electronic energies, gas phase; ±0.02 eV)

CC1C/C1=C(/F)Cl → C=CC(=C)C(F)Cl

13
reactant, positions in Å
C 1.060 -0.755 1.155
C -0.123 0.096 0.773
C -1.263 -0.516 -0.044
C -0.340 0.454 -0.629
C 0.048 1.130 -1.680
F 1.095 1.958 -1.661
Cl -0.701 1.079 -3.220
H 1.951 -0.145 1.294
H 0.863 -1.292 2.081
H 1.270 -1.484 0.372
H -0.423 0.840 1.501
H -2.273 -0.197 0.166
H -1.155 -1.552 -0.337

13
transition state, 3.16 eV above the reactant
C 1.039 -0.510 0.915
C -0.248 0.191 0.946
C -1.443 -0.321 0.054
C -0.652 0.831 -0.323
C 0.364 0.546 -1.280
F 1.435 1.374 -1.287
Cl -0.078 0.136 -2.918
H 1.929 0.063 0.685
H 1.204 -1.273 1.669
H 0.815 -0.492 -0.666
H -0.631 0.490 1.914
H -2.377 -0.180 0.576
H -1.351 -1.239 -0.516

13
product, -0.80 eV relative to the reactant
C 1.252 0.162 1.560
C -0.011 -0.044 1.176
C -1.798 -0.281 -0.466
C -0.498 -0.105 -0.204
C 0.549 0.007 -1.279
F 1.097 1.264 -1.258
Cl -0.048 -0.295 -2.917
H 2.053 0.339 0.857
H 1.509 0.172 2.608
H 1.355 -0.704 -1.117
H -0.773 -0.190 1.932
H -2.503 -0.360 0.349
H -2.174 -0.350 -1.473

Bond lengths, start to saddle to product (Å; atoms in order): C1–H10 1.09, 1.60, 2.82; C2–C3 1.53, 1.58, 2.44; C5–H10 3.54, 1.29, 1.09


C=C(CC)NC(C)=S → C=C(CC)/N=C(\C)S ([1,3] hydrogen shift)

19
reactant, positions in Å
C 1.181 0.719 -0.203
C -0.098 0.380 -0.026
C -0.966 0.874 1.098
C -0.322 1.898 2.015
N -0.808 -0.471 -0.900
C -0.430 -1.586 -1.569
C 0.963 -2.106 -1.370
S -1.509 -2.359 -2.550
H 1.676 1.350 0.516
H 1.747 0.387 -1.056
H -1.294 0.005 1.675
H -1.875 1.299 0.659
H -0.008 2.781 1.459
H -1.030 2.214 2.778
H 0.550 1.485 2.518
H -1.789 -0.261 -1.018
H 1.650 -1.604 -2.051
H 1.313 -1.938 -0.353
H 0.968 -3.164 -1.606

19
transition state, 1.49 eV above the reactant
C 1.214 0.802 -0.172
C -0.051 0.413 0.018
C -0.912 0.798 1.188
C -0.383 1.947 2.029
N -0.737 -0.374 -0.930
C -0.323 -1.458 -1.531
C 0.940 -2.207 -1.278
S -1.528 -1.900 -2.671
H 1.716 1.427 0.550
H 1.757 0.521 -1.062
H -1.057 -0.092 1.809
H -1.901 1.045 0.796
H -0.256 2.843 1.423
H -1.081 2.176 2.832
H 0.576 1.707 2.485
H -1.824 -0.551 -1.776
H 1.650 -2.003 -2.078
H 1.387 -1.912 -0.332
H 0.732 -3.275 -1.285

19
product, 0.35 eV relative to the reactant
C 1.141 1.055 -0.418
C -0.064 0.578 -0.093
C -0.758 0.805 1.219
C 0.010 1.651 2.220
N -0.867 -0.121 -1.021
C -0.514 -1.264 -1.450
C 0.695 -2.068 -1.055
S -1.509 -2.082 -2.658
H 1.706 1.661 0.273
H 1.559 0.877 -1.398
H -0.989 -0.174 1.650
H -1.726 1.262 1.000
H 0.213 2.643 1.821
H -0.569 1.768 3.135
H 0.962 1.191 2.484
H -2.372 -1.069 -2.788
H 1.481 -1.947 -1.800
H 1.081 -1.733 -0.097
H 0.440 -3.125 -1.007

Bond lengths, start to saddle to product (Å; atoms in order): N5–H16 1.01, 1.39, 2.51; S8–H16 2.61, 1.65, 1.34